Loss of hydrogen fluoride: 6 computed examples (electronic energies, gas phase; products apart; closed-shell steps only; from a machine-learned potential)

(reaction energy, barrier; kcal/mol)
CC(CN)C(C)(C)F | C=C(C)C(C)CN.F | 17 ± 1 | 55 ± 1
C=C[C@@](N)(O)[C@@](C)(F)CC | C=CC(N)(O)C(=C)CC.F | 16 ± 1 | 57 ± 1
C/N=C(/C)C(F)S | C/N=C(/C)C=S.F | 10 ± 1 | 48 ± 1
C[C@@H]1C[C@]1(F)[C@@H](C)O | C[C@@H]1C=C1[C@@H](C)O.F | 37 ± 1 | 73 ± 1
FC1=C(Br)OCCC1 | BrC1=C=CCCO1.F | 50 ± 1 | 92 ± 1
CC[Si](C)(O)CF | C[C@@H]1C[Si@@]1(C)O.F | 26 ± 1 | 88 ± 2